Calculated barriers for different R in [R]c1ccc[nH]1 with hydrogen chloride (addition) (electronic energies, gas phase; relative to separate molecules; lowest routes found; ±0.6 kcal/mol)

R = fluoro: Cl.Fc1ccc[nH]1 → F[C@@H]1C=C[C@@H](Cl)N1

| R | barrier (kcal/mol) | reaction energy (kcal/mol) |
|---|---|---|
| cyclopropyl | 24.1 | 5.5 |
| propargyl | 24.4 | 4.8 |
| methoxymethyl | 24.6 | 5.7 |
| fluoromethyl | 24.6 | 5.4 |
| methylthio | 25.5 | 7.5 |
| fluoro | 25.9 | -2.5 |
| bromo | 26.0 | 0.8 |
| 2-thienyl | 29.2 | 8.2 |
| carbamoyl | 30.7 | 9.3 |
| methoxycarbonyl | 31.1 | 12.6 |
| cyano | 32.6 | 11.2 |
| acetyl | 33.2 | 13.9 |